Loss of methane, calculated (electronic energies, gas phase; closed-shell steps only; from a machine-learned potential)

(barrier; kJ/mol)
CCC(C)(CC=O)NC | C.[CH2-]/[NH+]=C(/CC)CC=O | 342 ± 3
C[C@@H]1C=CC[C@H]1F | C.FC1C=CC=C1 | 343 ± 9
CSCC1=CC1(C)S | C.CSCC1=CC1=S | 349 ± 2
C=C(C(C)=O)C(O)O | C.C=C1C(=O)OC1O | 366 ± 1
CO[C@@H](C)[C@](Cl)(C#N)[C@@H](C)S | C.CO[C@@H](C)[C@](Cl)(C#N)C=S | 391 ± 9
CCO[C@@](C)(CC)[C@H](C)Cl | C.CCO/C(CC)=C(\C)Cl | 490 ± 3